Reactions found by calculation (gas phase, no zero-point energy; reactants and products apart; from a machine-learned potential, ±0.8 kcal/mol)

CC(=O)[NH:3][CH2:1][O:2]O.O=[N+]([OH:4])[O-:5] → CC(=O)[N:3]=[CH2:1].O[OH:2].[O-][N+](=[O:4])[OH:5] (fragmentation): broken C1-O2, N3-H6, O4-H7; formed O2-H7, H6-O5; Ea = 17.6 kcal/mol, energy change 30.0 kcal/mol